Ring closure (ring of 4), calculated (gas phase, no zero-point energy; closed-shell steps only)

barrier in kcal/mol
C=C=C(NC)C(C)=C=NC>>C=C1C(NC)=C(C)/C1=N/C  18.0 ± 0.7
C=CC(=C=O)NCC>>CCNC1=CCC1=O  23.1 ± 0.6
C=NC(C)=C=C(C)F>>CC1=NC/C1=C(/C)F  27.9 ± 0.6
C=C(N=O)C(C)OCN=O>>CC(OCN=O)C1=NOC1  37.8 ± 2.1
C=CC(=C)NC(C)CBr>>CC(CBr)NC1=CCC1  45.3 ± 0.6
C=C(C=N)C(C)C=S>>CC(C=S)C1=CNC1  59.9 ± 0.6